Calculated reaction path (gas phase, no zero-point energy; ±0.03 eV)

O=C(O)C(O)NC(F)F → NC(F)F.O=CC(=O)O

14
reactant, positions in Å
N 0.33 0.84 -0.39
C -0.39 -0.08 0.44
C 0.49 -1.30 0.71
O 1.66 -1.36 0.43
O -0.19 -2.27 1.31
C -0.26 1.18 -1.62
F -1.44 1.80 -1.41
F -0.56 0.09 -2.39
O -0.70 0.48 1.70
H 1.30 0.57 -0.49
H -1.32 -0.40 -0.04
H 0.43 -2.99 1.49
H 0.39 1.83 -2.20
H -0.35 1.38 1.67

14
transition state, 1.98 eV above the reactant
N 0.28 0.83 -0.27
C -0.53 -0.19 0.57
C 0.37 -1.40 0.74
O 1.55 -1.41 0.45
O -0.27 -2.42 1.30
C -0.24 1.31 -1.52
F -1.49 1.73 -1.33
F -0.26 0.31 -2.41
O -0.64 0.56 1.69
H 1.24 0.49 -0.35
H -1.45 -0.44 0.04
H 0.38 -3.12 1.45
H 0.36 2.13 -1.91
H 0.07 1.38 0.74

14
product, +0.55 eV relative to the reactant
N -0.01 1.39 -0.30
C -1.00 -0.81 1.78
C -0.02 -1.44 0.80
O 1.15 -1.20 0.76
O -0.66 -2.31 0.01
C 0.51 1.18 -1.59
F -0.15 1.98 -2.45
F 0.28 -0.10 -1.98
O -0.63 0.00 2.59
H 0.65 1.11 0.42
H -2.05 -1.13 1.70
H -0.03 -2.63 -0.64
H 1.58 1.35 -1.73
H -0.25 2.36 -0.17

Bond lengths, start to saddle to product (Å; atoms in order): N1–C2 1.44, 1.55, 3.18; O9–H14 0.96, 1.44, 3.65; N1–H14 2.24, 1.17, 1.01


COCC1=CC(=O)C=CC1=O.[Br-] → CBr.O=C1C=CC(=O)C(C[O-])=C1 (substitution at carbon)

20
reactant, positions in Å
O 2.29 -0.40 1.14
C 1.48 -0.77 0.32
C 1.79 -1.86 -0.63
C 0.81 -2.61 -1.15
C -0.61 -2.30 -0.89
O -1.50 -3.06 -1.29
C -0.91 -1.06 -0.17
C 0.07 -0.30 0.35
C -0.16 0.98 1.09
O -1.48 1.44 0.90
C -1.51 2.80 0.51
H 2.84 -2.07 -0.79
H 1.00 -3.47 -1.78
H -1.94 -0.75 -0.12
H 0.04 0.82 2.15
H 0.57 1.69 0.70
H -0.87 2.96 -0.36
H -1.17 3.45 1.32
H -2.54 3.05 0.27
Br 1.61 1.21 -1.95

20
transition state, 3.33 eV above the reactant
O 2.49 -0.51 1.18
C 1.61 -1.03 0.51
C 1.88 -2.31 -0.18
C 0.93 -2.94 -0.87
C -0.44 -2.37 -0.97
O -1.31 -2.99 -1.58
C -0.69 -1.08 -0.33
C 0.26 -0.43 0.37
C -0.02 0.90 1.03
O -1.31 1.32 0.89
C -1.59 3.25 0.07
H 2.88 -2.70 -0.07
H 1.09 -3.88 -1.37
H -1.66 -0.62 -0.43
H 0.29 0.80 2.09
H 0.70 1.60 0.58
H -1.55 4.01 -0.69
H -1.05 3.49 0.97
H -2.57 2.83 0.21
Br -0.16 2.41 -1.81

20
product, +1.67 eV relative to the reactant
O 2.22 -0.52 1.87
C 1.34 -1.04 1.20
C 1.48 -2.46 0.81
C 0.54 -3.09 0.10
C -0.69 -2.37 -0.34
O -1.53 -2.97 -1.00
C -0.81 -0.96 0.03
C 0.12 -0.31 0.76
C -0.08 1.15 1.09
O -1.21 1.68 0.63
C -0.79 2.95 -1.65
H 2.38 -2.96 1.14
H 0.61 -4.13 -0.20
H -1.69 -0.39 -0.26
H 0.06 1.20 2.20
H 0.86 1.64 0.72
H -1.65 3.35 -1.16
H 0.11 3.09 -1.07
H -0.94 1.92 -1.93
Br -0.54 3.97 -3.34

Bond lengths, start to saddle to product (Å; atoms in order): O10–C11 1.41, 2.12, 2.65; C11–Br20 4.27, 2.50, 1.99